Calculated reactions (electronic energies, gas phase; relative to separate molecules; products apart, ions in contact; ±0.8 kcal/mol)

N[NH2:3].O=[S:1](=O)(CC1CCC1)[Cl:2]>>N[NH:3][S:1](=O)(=O)CC1CCC1.[ClH:2]
broken S1-Cl2, N3-H4; formed S1-N3, Cl2-H4
ΔE -8.9 kcal/mol; activation energy 17.5 kcal/mol

N[NH2:3].O=[S:1](Cl)(CC1CCC1)=[O:2]>>N[NH:3][S:1](=O)(Cl)(CC1CCC1)[OH:2]
broken N3-H4; formed S1-N3, O2-H4
ΔE 38.5 kcal/mol; activation energy 49.4 kcal/mol

N[NH2:4].O=[S:2](=O)([CH2:1]C1CCC1)[Cl:3]>>N[NH2+:4][CH2:1]C1CCC1.O=[S:2]=O.[Cl-:3]
broken C1-S2, S2-Cl3; formed C1-N4
ΔE -24.6 kcal/mol; activation energy 59.4 kcal/mol